Calculated reactions, lowest barriers found (electronic energies, gas phase; relative to the pair in contact; products in contact; closed-shell steps only; ±4 kJ/mol)

**COC(=O)Cc1ccc(OC)cc1.[Br-]**

| product | barrier (kJ/mol) | reaction energy (kJ/mol) |
|---|---|---|
| CBr.COc1ccc(CC(=O)[O-])cc1 | 282 | 71 |